Loss of acetaldehyde, calculated barrier and reaction energy (gas phase, electronic energies; products apart; closed-shell steps only; ±2 kJ/mol)

barrier, reaction energy in kJ/mol
C=COC(C)CON → C/C=C/ON.CC=O: 202, 19
C=COC(C)CON → C=CCON.CC=O: 208, 36
CCOC=C=CS → C#CCS.CC=O: 221, 38
CC(O)C(F)=C=C=O → CC=O.O=CC#CF: 282, 172
CSCC(C)(C#CN)C(C)=O → C=C(C#CN)CSC.CC=O: 363, 115
C[C@@H](O)C[C@@H](C)F → CC(C)F.CC=O: 383, 57